Calculated reactions, lowest barriers found (gas phase, electronic energies; products apart; from a machine-learned potential, ±0.7 kcal/mol)

# C/C(S)=C/COC(C)(C)N

| product | barrier (kcal/mol) | reaction energy (kcal/mol) | kind |
|---|---|---|---|
| C=CC(C)=S.CC(C)(N)O | 30 | 8 |  |
| C/C(S)=C/CO.CC(C)=N | 52 | 14 |  |
| C=CC(C)(N)S.CC(C)=O | 55 | 6 | loss of acetone |
| C/C(S)=C/CN.CC(C)=O | 68 | 6 | loss of acetone |
| C=C=C(C)S.CC(C)(N)O | 78 | 26 |  |
| C=C=CCOC(C)(C)N.S | 88 | 37 | loss of hydrogen sulfide |
| C[C@@H](S)[C@@H]1CO[C@](C)(N)C1 | 92 | -16 |  |